Computed activation energies (electronic energies, gas phase; relative to separate molecules)

reactant: FC(F)(F)O/C=C/C=C\c1ccc(C(F)(F)F)cc1
product: FC(F)(F)O[C@@H]1C=CC=C2C=CC(C(F)(F)F)=C[C@@H]21
barrier: 156 ± 6 kJ/mol

reactant: C=C=C(C(C)=O)C(=O)CO
product: C=C1[OH+]CC([O-])=C1C(C)=O
barrier: 120 ± 2 kJ/mol

reactant: C=C=C(C(C)=O)C(=O)CO
product: C#C/C(C(C)=O)=C(\O)CO
barrier: 169 ± 2 kJ/mol

reactant: C=C=C(C(C)=O)C(=O)CO
product: C=C=C1C(=O)COC1(C)O
barrier: 173 ± 2 kJ/mol

reactant: C=C=C(C(C)=O)C(=O)CO
product: C=CC(=C=O)C(C)=O.C=O
barrier: 239 ± 2 kJ/mol

reactant: C=C=C(C(C)=O)C(=O)CO
product: C=C=C(C=O)C(C)=O.C=O
barrier: 448 ± 2 kJ/mol

reactant: C=C/C=C/COC.Cl
product: C/C=C\C(Cl)COC
barrier: 106 ± 2 kJ/mol

reactant: C=C/C=C/COC.Cl
product: COCC/C=C\CCl
barrier: 130 ± 2 kJ/mol

reactant: C=C/C=C/COC.Cl
product: COC/C=C/C(C)Cl
barrier: 147 ± 2 kJ/mol

reactant: C=C/C=C/COC.Cl
product: C=CCC(Cl)COC
barrier: 172 ± 2 kJ/mol

reactant: C=C/C=C/COC.Cl
product: COC/C=C/CCCl
barrier: 191 ± 2 kJ/mol

reactant: CC(C)=Cc1ccco1
product: C=C(C)/C=C1\CC=CO1
barrier: 196 ± 2 kJ/mol

reactant: CC(C)=Cc1ccco1
product: CC1(C)C=C2OC=CC21
barrier: 258 ± 2 kJ/mol

reactant: CC(C)=Cc1ccco1
product: C=C(C)/C=C1/C=CCO1
barrier: 307 ± 2 kJ/mol

reactant: CC(C)=Cc1ccco1
product: CC(C)=CC=C=CC=O
barrier: 368 ± 2 kJ/mol

reactant: CC(C)=Cc1ccco1
product: C=C=CC(=O)C=C(C)C
barrier: 392 ± 2 kJ/mol